Computed reactions and their energies (electronic energies, gas phase; relative to separate molecules; machine-learned potential)

reaction, reaction energy (kJ/mol)
N#C/N=C\S.N=C1C=NC=N1>>N#C[N-]C(S)/[NH+]=C1/C=NC=N1  +59 ± 9
N#C/N=C\S.N=C1C=NC=N1>>S[C@@H]1N=C=N[C@]2(C=NC=N2)N1  +73 ± 3
N#C/N=C\S.N=C1C=NC=N1>>N=C1C2N=CN1C(/N=C\S)=N2  +36 ± 3